Isomers by computed energy, kcal/mol (gas phase, electronic energies; best shapes found; machine-learned potential)

N[C@]1(F)NC[C@@](O)(Cl)[C@H]1Cl < N[C@H]1N[C@@H](Cl)[C@@H](O)[C@]1(F)Cl < N[C@H]1NC[C@@](O)(Cl)[C@]1(F)Cl < N=C[C@@](F)(Cl)[C@](O)(Cl)CN
0.0, 3.2 ± 0.7, 7.3 ± 0.7, 16.9 ± 0.7

---

CC1PS1 < CC(=P)S < CC(P)=S < C=C(P)S
0.0, 15.3 ± 0.3, 16.1 ± 0.3, 19.8 ± 0.3

---

N=CN(/C=N/S)CCBr < BrCCN1CN=CNS1 < N=CN(/C=[NH+]/[S-])CCBr < C=NSN(C=N)CCBr < N/C=[N+](\C=N/[S-])CCBr < N=CN(CCBr)CN=S
0.0, 5.7 ± 2.1, 9.1 ± 2.1, 12.2 ± 2.1, 17.8 ± 2.1, 25.2 ± 2.1

---

C=COC(=O)CC(F)(F)F < C=CO/C(O)=C/C(F)(F)F < C=CO/C(O)=C\C(F)(F)F
0.0, 22.6 ± 0.7, 26.1 ± 0.7